Reactions found by calculation (gas phase, electronic energies; closed-shell steps only; machine-learned potential, ±1.9 kJ/mol)

reactant: c1c[cH:4]c([CH:1]2CCC[CH2:3][CH2:2]2)o1
product: C1=C[CH2:4]/C(=[CH:1]\CCC[CH:3]=[CH2:2])O1
bonds: broken C1-C2, C3-H5; formed C4-H5
barrier: 323 kJ/mol
reaction energy: 158 kJ/mol

reactant: c1c[cH:3]o[c:2]1C1CCCC[CH2:1]1
product: C1=C[CH2:3]O[C@:2]12[C@@H]1CCCC[C@@H:1]12
bonds: broken C1-H4; formed C1-C2, C3-H4
barrier: 356 kJ/mol
reaction energy: 136 kJ/mol

reactant: c1c[c:2]([CH:1]2CCCCC2)[o:3]c1
product: C(/C=C\[OH:3])=[C:2]=[C:1]1CCCCC1
bonds: broken C1-H4, C2-O3; formed O3-H4
barrier: 365 kJ/mol
reaction energy: 148 kJ/mol

reactant: c1c[cH:2]oc1[CH:1]1CCCCC1
product: C1=C[CH2:2]OC1=[C:1]1CCCCC1
bonds: broken C1-H3; formed C2-H3
barrier: 379 kJ/mol
reaction energy: 54 kJ/mol

reactant: c1c[o:3][c:1](C2CCCCC2)[cH:2]1
product: C(C=[O:3])=[C:2]=[CH:1]C1CCCCC1
bonds: broken C1-O3, C2-H4; formed C1-H4
barrier: 402 kJ/mol
reaction energy: 130 kJ/mol

reactant: c1[cH:3][cH:2][c:1](C2CCCCC2)[o:4]1
product: C([CH2:3][C:2]#[C:1]C1CCCCC1)=[O:4]
bonds: broken C1-O4, C2-H5; formed C3-H5
barrier: 444 kJ/mol
reaction energy: 132 kJ/mol